Computed reactions and their energies (gas phase, electronic energies; relative to separate molecules; from a machine-learned potential, ±0.8 kcal/mol)

C/[C:1](=C(\N)[OH:3])[SH:2].C1=C[CH:5]=[CH:4]SC1 → C[C@@:1](C(N)=[O:3])([SH:2])[C@H:5]1C=CCS[CH2:4]1 (two become one): broken S2–H6, O3–H7; formed C1–C5, S2–H7, H6–C4; reaction energy -38 kcal/mol

C/[C:1](S)=C(/O)[NH2:2].C1=C[CH:4]=[CH:3]SC1 → C[C@@:1](S)(C(O)=[NH:2])[C@H:3]1SCC=C[CH2:4]1 (addition): broken N2–H5; formed C1–C3, H5–C4; reaction energy -24 kcal/mol

C/[C:1](S)=[C:2](\N)O.C1=[CH:3]C=[CH:4]SC1 → C[C@@:1](S)([C@H:2](N)O)[C@@H:4]1C=[C:3]=CCS1 (addition): broken C3–H5; formed C1–C4, C2–H5; reaction energy +24 kcal/mol